Calculated start, saddle point and product (electronic energies, gas phase; from a machine-learned potential, ±3 kJ/mol)

CCC/C(Cl)=C1/NCCO1 → C=C.C=C(Cl)C1NCCO1 (loss of ethylene)

22
reactant, positions in Å
C -0.35 0.50 2.54
C -0.45 1.85 1.85
C 0.14 1.84 0.44
C -0.54 0.89 -0.49
Cl -2.21 1.21 -0.87
C -0.00 -0.20 -1.05
N -0.58 -1.08 -1.95
C 0.22 -2.31 -1.90
C 1.58 -1.70 -1.63
O 1.28 -0.58 -0.78
H 0.70 0.20 2.65
H -0.79 0.53 3.53
H -0.86 -0.27 1.96
H -1.50 2.16 1.79
H 0.06 2.61 2.43
H 0.10 2.85 0.02
H 1.19 1.55 0.48
H -1.58 -1.16 -1.88
H -0.08 -2.97 -1.08
H 0.17 -2.84 -2.84
H 2.27 -2.35 -1.11
H 2.03 -1.33 -2.56

22
transition state, 284 kJ/mol above the reactant
C -0.45 0.18 1.98
C -0.25 1.56 1.96
C 0.17 2.21 -0.03
C -0.49 1.28 -0.79
Cl -2.20 1.49 -1.05
C -0.09 -0.09 -0.70
N -0.67 -1.11 -1.50
C 0.19 -2.27 -1.26
C 1.54 -1.59 -1.27
O 1.29 -0.32 -0.65
H 0.36 -0.47 2.30
H -1.45 -0.21 2.15
H -0.43 -0.19 0.55
H -1.11 2.21 2.08
H 0.69 1.96 2.31
H -0.22 3.22 0.04
H 1.25 2.10 0.04
H -1.64 -1.26 -1.29
H 0.00 -2.75 -0.30
H 0.09 -3.01 -2.06
H 2.30 -2.10 -0.68
H 1.90 -1.43 -2.28

22
product, 145 kJ/mol relative to the reactant
C -0.76 0.35 3.17
C -0.53 1.56 2.66
C 0.39 2.18 -0.89
C -0.48 1.19 -0.76
Cl -2.19 1.45 -0.78
C -0.13 -0.26 -0.57
N -0.55 -1.07 -1.71
C 0.36 -2.22 -1.66
C 1.66 -1.50 -1.35
O 1.27 -0.44 -0.48
H 0.05 -0.31 3.45
H -1.77 -0.02 3.31
H -0.59 -0.60 0.38
H -1.34 2.21 2.37
H 0.47 1.92 2.51
H 0.05 3.20 -1.02
H 1.44 1.96 -0.85
H -1.52 -1.33 -1.63
H 0.12 -2.93 -0.87
H 0.38 -2.73 -2.62
H 2.38 -2.12 -0.84
H 2.10 -1.08 -2.26

Bond lengths, start to saddle to product (Å; atoms in order): C1-H13 1.09, 1.48, 2.95; C2-C3 1.53, 2.14, 3.72; C6-H13 3.13, 1.30, 1.10


CC[C@@H]1OC(F)=N[C@@]1(S)Cl → CCC1OC(F)=NC1=S.Cl (loss of hydrogen chloride)

17
reactant, positions in Å
C 0.68 0.94 1.99
C 0.55 -0.16 0.94
C 0.11 0.39 -0.39
O -1.21 0.99 -0.22
C -2.03 0.13 -0.80
F -3.28 0.38 -0.58
N -1.61 -0.84 -1.49
C -0.17 -0.65 -1.52
S 0.60 -2.27 -1.37
Cl 0.27 0.11 -3.10
H 1.45 1.66 1.70
H -0.26 1.48 2.10
H 0.95 0.52 2.95
H -0.16 -0.92 1.26
H 1.51 -0.66 0.80
H 0.77 1.18 -0.75
H 1.85 -1.83 -1.56

17
transition state, 120 kJ/mol above the reactant
C 0.70 0.98 1.99
C 0.46 -0.22 1.08
C 0.04 0.21 -0.32
O -1.26 0.90 -0.23
C -2.08 0.08 -0.79
F -3.32 0.42 -0.79
N -1.67 -1.04 -1.33
C -0.33 -0.96 -1.20
S 0.69 -2.23 -1.66
Cl 1.07 0.55 -3.10
H 1.48 1.62 1.57
H -0.20 1.57 2.12
H 1.03 0.64 2.97
H -0.30 -0.88 1.50
H 1.36 -0.81 0.96
H 0.73 0.90 -0.80
H 1.64 -1.31 -2.01

17
product, -17 kJ/mol relative to the reactant
C 0.80 1.26 1.54
C 0.46 -0.08 0.89
C -0.32 0.09 -0.39
O -1.64 0.64 -0.10
C -2.47 -0.30 -0.51
F -3.71 -0.03 -0.31
N -2.05 -1.38 -1.06
C -0.67 -1.22 -1.08
S 0.40 -2.27 -1.71
Cl 2.96 0.26 -1.77
H 1.40 1.86 0.86
H -0.10 1.82 1.79
H 1.38 1.10 2.45
H -0.12 -0.70 1.57
H 1.37 -0.63 0.64
H 0.17 0.78 -1.07
H 2.17 -0.77 -1.77

Changing bonds at start, saddle and product (Å; atoms numbered as listed): C8-Cl10 1.81, 2.80, 3.98; S9-H17 1.34, 1.37, 2.31; Cl10-H17 2.94, 2.23, 1.30


C=C1C=CC(=[O+]C(C)=O)C=C1 → CC(=O)/[O+]=C1/C=C=C(C)C=C1 ([1,3] hydrogen shift)

20
reactant, positions in Å
C 1.58 1.04 0.68
C 1.00 0.33 -0.34
C -0.29 -0.21 -0.12
C -0.99 -0.02 1.10
C -0.41 0.68 2.11
C 0.91 1.23 1.93
C 1.51 1.92 2.94
O -0.98 -0.89 -1.02
C -0.39 -1.48 -2.21
C -1.50 -1.83 -3.14
O 0.77 -1.64 -2.30
H 2.56 1.48 0.54
H 1.51 0.19 -1.27
H -1.98 -0.45 1.19
H -0.92 0.82 3.05
H 1.02 2.08 3.89
H 2.50 2.34 2.81
H -2.04 -0.93 -3.41
H -2.19 -2.49 -2.64
H -1.08 -2.31 -4.02

20
transition state, 323 kJ/mol above the reactant
C 0.44 1.85 1.01
C 0.16 1.17 -0.17
C 0.14 -0.25 -0.24
C 0.44 -1.10 0.84
C 0.43 -0.31 1.95
C 0.61 0.99 2.11
C 1.43 0.62 3.30
O -0.15 -0.88 -1.41
C -1.28 -0.45 -2.13
C -1.43 -1.27 -3.36
O -1.98 0.42 -1.72
H 0.57 2.91 1.05
H 0.02 1.72 -1.08
H 0.42 -2.18 0.76
H 1.30 -0.58 3.23
H 0.93 0.75 4.26
H 2.49 0.84 3.26
H -2.16 -0.81 -4.01
H -1.76 -2.27 -3.08
H -0.47 -1.36 -3.86

20
product, 216 kJ/mol relative to the reactant
C 0.61 1.29 1.14
C 0.26 0.86 -0.12
C 0.08 -0.50 -0.38
C 0.23 -1.42 0.70
C 0.59 -0.73 1.77
C 0.85 0.44 2.31
C 1.46 0.93 3.58
O -0.31 -1.03 -1.55
C -1.32 -0.37 -2.31
C -1.51 -1.08 -3.59
O -1.87 0.59 -1.88
H 0.92 2.31 1.31
H 0.16 1.59 -0.91
H -0.14 -2.44 0.65
H 1.84 0.10 4.16
H 0.70 1.46 4.16
H 2.27 1.62 3.36
H -2.26 -0.56 -4.18
H -1.83 -2.11 -3.40
H -0.56 -1.13 -4.12

Bond lengths, start to saddle to product (Å; atoms in order): C5-H15 1.08, 1.57, 2.82; C7-H15 2.67, 1.21, 1.08